COCOCS with 10 partners: lowest computed barriers found (gas phase, electronic energies; reactants and products apart; closed-shell steps only; from a machine-learned potential)

| partner | products | barrier (kcal/mol) | reaction energy (kcal/mol) |
|---|---|---|---|
| furan | COCOCSC1C=CCO1 | 39 ± 1 | -1 ± 1 |
| formic acid | COCOCSC(O)O | 41 ± 1 | 3 ± 1 |
| methylenetrimethylphosphorane | CP(C)(C)(C)COCOCS | 41 ± 1 | 6 ± 1 |
| acetic acid | COCOCSC(C)=O.O | 42 ± 1 | 4 ± 1 |
| nitrone | C=NC.COCOCSO | 50 ± 1 | -21 ± 1 |
| 1-methoxybutadiene | C/C=C\[C@H](OC)[C@H](OC)OCS | 58 ± 2 | -18 ± 1 |
| ammonia | COCOCN.S | 59 ± 1 | 2 ± 1 |
| N,N-dimethylvinylamine | COCOCCC(S)N(C)C | 61 ± 1 | -23 ± 1 |
| hydroxylamine | COCO.NOCS | 64 ± 1 | -1 ± 1 |
| methyl vinyl ether | COCCSCOCOC | 69 ± 1 | -13 ± 1 |